Calculated reactions, lowest barriers found (electronic energies, gas phase; reactants and products apart)

Start: C/N=C(/N)Cl.O=C(F)C#CCl
1. C/N=C(\Cl)[NH2+]/C(=[C-]\Cl)C(=O)F; barrier 1.15 ± 0.03 eV, ΔE +0.83 ± 0.03 eV


Start: C=C(/N=C/F)NO
1. CC(/N=C/F)=[NH+]\[O-]; barrier 1.30 ± 0.02 eV, ΔE -0.28 ± 0.02 eV
2. C=C([N-]CF)[NH+]=O; barrier 2.43 ± 0.02 eV, ΔE +1.81 ± 0.09 eV


Start: C=C(C[SiH2]O)C(C)C
1. C=C(C)C(C)C.O=[SiH2]; barrier 1.62 ± 0.02 eV, ΔE +1.99 ± 0.02 eV
2. CC(C)C1CO[SiH2]C1; barrier 3.38 ± 0.02 eV, ΔE -0.03 ± 0.02 eV


Start: FC1(P)ON=C1CCl
1. O=N/C(CCl)=C(/F)P; barrier 1.36 ± 0.03 eV, ΔE +0.12 ± 0.02 eV
2. N#CCCl.O=C(F)P; barrier 1.72 ± 0.09 eV, ΔE -2.21 ± 0.03 eV
3. O/N=C(/CCl)C(F)=P; barrier 2.15 ± 0.02 eV, ΔE -0.41 ± 0.02 eV
4. F.P=C1ON=C1CCl; barrier 2.52 ± 0.02 eV, ΔE +0.45 ± 0.02 eV


Start: CC#CC(Cl)(/C=C/O)CC
1. C/C=C1/[C@H](C=O)[C@@]1(Cl)CC; barrier 2.38 ± 0.03 eV, ΔE -0.19 ± 0.03 eV
2. C=C.CC=C=C(Cl)/C=C/O; barrier 2.69 ± 0.03 eV, ΔE +1.14 ± 0.03 eV
3. CC#CC(Cl)(CC)CC=O; barrier 2.71 ± 0.03 eV, ΔE -0.31 ± 0.03 eV
4. C#CC(Cl)(C#CC)CC.O; barrier 3.54 ± 0.03 eV, ΔE +1.40 ± 0.03 eV
5. C#CO.CC=C=C(Cl)CC; barrier 3.56 ± 0.03 eV, ΔE +2.11 ± 0.03 eV


Start: O=C(F)C(S)CO
1. OC[C@H]1S[C@@]1(O)F; barrier 1.92 ± 0.02 eV, ΔE +0.89 ± 0.02 eV
2. F.O=C1OCC1S; barrier 2.04 ± 0.02 eV, ΔE +0.69 ± 0.02 eV
3. C=C(S)C(=O)F.O; barrier 2.45 ± 0.02 eV, ΔE +0.42 ± 0.02 eV
4. C=O.[O-]/C(F)=C\[SH2+]; barrier 2.50 ± 0.02 eV, ΔE +2.77 ± 0.02 eV
5. O[C@]1(F)OC[C@@H]1S; barrier 2.54 ± 0.02 eV, ΔE +0.71 ± 0.02 eV
6. F.O=C=C(S)CO; barrier 2.82 ± 0.02 eV, ΔE +1.29 ± 0.02 eV
7. O=CC(S)C(=O)F.[H][H]; barrier 3.07 ± 0.02 eV, ΔE +1.26 ± 0.02 eV
8. O=C(F)C(O)CS; barrier 3.30 ± 0.02 eV, ΔE -0.10 ± 0.02 eV
9. OC/C(S)=C(\O)F; barrier 3.47 ± 0.02 eV, ΔE +0.85 ± 0.02 eV
10. CO.O=C(F)C=S; barrier 4.99 ± 0.02 eV, ΔE +1.37 ± 0.02 eV